Reactions found by calculation (electronic energies, gas phase; reactants and products apart; from a machine-learned potential)

CC[C@:1]1([Br:2])[C:3](=O)[C@H:4]1C[OH:5]>>CC[C:1]1=[CH:4]C[O:5][C:3]1=O.[BrH:2]
broken C1-Br2, C3-C4, O5-H6; formed Br2-H6, C3-O5
activation energy 21 ± 1 kcal/mol, reaction energy -40 ± 1 kcal/mol

CC[C@:1]1([Br:2])[C:3](=O)[C@H:4]1CO>>CC/[C:1]([C:3](=O)[Br:2])=[CH:4]/CO
broken C1-Br2, C3-C4; formed Br2-C3
activation energy 25 ± 1 kcal/mol, reaction energy -30 ± 1 kcal/mol

CC[C@@:1]1(Br)[C@H](C[OH:3])[C:2]1=O>>CC[C@@H:1](Br)[C@@H]1C[O:3][C:2]1=O
broken C1-C2, O3-H4; formed C1-H4, C2-O3
activation energy 52 ± 1 kcal/mol, reaction energy -40 ± 1 kcal/mol

* * *

C[C:1](N)=[NH:2].O=C=C(S)[OH:3]>>C[C:1](N)([NH2:2])[O:3]C(S)=C=O
broken O3-H4; formed C1-O3, N2-H4
activation energy 14 ± 1 kcal/mol, reaction energy -12 ± 1 kcal/mol

* * *

CC#C/C=[O+:2]/[CH2:1][SiH3:3]>>CC#C/C=[O+:2]/[SiH2:3][CH3:1]
broken C1-O2, Si3-H4; formed C1-H4, O2-Si3
activation energy 36 ± 1 kcal/mol, reaction energy -45 ± 1 kcal/mol

* * *

NC/C(C(Cl)=[O:3])=[CH:1]/[SiH2:2]N>>NCC1=C(Cl)[O:3][SiH:2](N)[CH2:1]1
broken Si2-H4; formed C1-H4, Si2-O3
activation energy 33 ± 1 kcal/mol, reaction energy -33 ± 1 kcal/mol

* * *

C[C@:1]1(P)[C@H:2]2C[C@@:3]12O>>C/[C:1](P)=[CH:2]/C[C:3]O
broken C1-C3, C2-C3
activation energy 28 ± 1 kcal/mol, reaction energy +11 ± 1 kcal/mol

C[C@:1]1(P)[C@H:2]2[CH2:3][C@@:4]12O>>C/[C:1](P)=[CH:2]\[C:4](O)=[CH2:3]
broken C1-C4, C2-C3
activation energy 35 ± 1 kcal/mol, reaction energy -37 ± 1 kcal/mol

C[C@@:1]1([PH2:2])[C@]2(O)C[C@@H:3]21>>C[C:1](C1(O)C[CH2:3]1)=[PH:2]
broken C1-C3, P2-H4; formed C3-H4
activation energy 48 ± 1 kcal/mol, reaction energy -26 ± 1 kcal/mol

* * *

CC(=N)[CH:1]1N=CC=[CH:2]1>>CC(=N)[C:1]1=NC=C[CH2:2]1
broken C1-H3; formed C2-H3
activation energy 25 ± 1 kcal/mol, reaction energy -5 ± 1 kcal/mol

C[C:1](=N)[CH:2]1N=CC=[CH:3]1>>C[C:1](=N)[CH:3]1C=CN=[CH:2]1
broken C1-C2; formed C1-C3
activation energy 31 ± 1 kcal/mol, reaction energy +3 ± 1 kcal/mol

C[C:1](=N)[CH:2]1C=CC=[N:3]1>>C[C:1](=N)[n:3]1ccc[cH:2]1
broken C1-C2; formed C1-N3
activation energy 34 ± 1 kcal/mol, reaction energy -17 ± 1 kcal/mol

C[C:1](=[NH:2])[CH:3]1C=C[CH:4]=N1>>C1=C[CH2:4]N=[CH:3]1.C[C:1]#[N:2]
broken C1-C3, N2-H5; formed C4-H5
activation energy 38 ± 1 kcal/mol, reaction energy +6 ± 1 kcal/mol

C[C:1](=[NH:2])[CH:3]1C=CC=[N:4]1>>C[C:1]#[N:2].c1c[cH:3][nH:4]c1
broken C1-C3, N2-H5; formed N4-H5
activation energy 58 ± 2 kcal/mol, reaction energy -9 ± 1 kcal/mol

N=C(C1C=CC=[N:2]1)[CH3:1]>>[NH-]C(C1C=CC=[NH+:2]1)=[CH2:1]
broken C1-H3; formed N2-H3
activation energy 61 ± 2 kcal/mol, reaction energy +52 ± 2 kcal/mol